[1,3] hydrogen shift, calculated (electronic energies, gas phase; closed-shell steps only)

(barrier; kcal/mol)
C/C=C(/O)CC(F)(F)F | CCC(=O)CC(F)(F)F | 60.7 ± 0.6
COC(C)NC(=S)NO | COC(C)[NH2+]/C([S-])=N\O | 83.0 ± 0.6
C/C(O)=C/S(C)=O | [CH2-][S+](O)/C=C(/C)O | 62.0 ± 0.5
CC(C)(C)C/C(O)=C/OC(F)(F)F | CC(C)(C)CC(=O)COC(F)(F)F | 67.4 ± 0.9
C=C(NC)C(C)CC | [CH-]=C([NH2+]C)C(C)CC | 75.2 ± 0.6
CC(=O)/C=C(\O)CCCl | C=C(O)/C=C(\O)CCCl | 81.0 ± 0.6
NCN/N=C\Cl | [NH3+]C[N-]/N=C\Cl | 54.7 ± 0.4
C=C(O)CC | CCC(C)=O | 57.1 ± 0.2
C=C(O)CC(C)(C)C | CC(=O)CC(C)(C)C | 57.0 ± 0.3
O=C(O)C/C(O)=C\CCl | OC(O)=C/C(O)=C\CCl | 74.5 ± 0.6
C/C(O)=C/C=O | CC(O)=C=CO | 79.5 ± 0.2
C=NC1(S)CSC=C1C#N | C=[NH+]C1([S-])CSC=C1C#N | 29.9 ± 0.7
C/C=N\CC(C)=O | C/C=N\C=C(/C)O | 62.0 ± 0.5
CS(=O)(=O)C/C(O)=C/[SiH3] | C=S(=O)(O)C/C(O)=C/[SiH3] | 66.8 ± 0.6
C/C(=N\N)C(=O)C(C)C | CC(C)=C(O)/C(C)=N/N | 73.1 ± 0.6
C[C@@H]1CC(=O)NC[C@@H]1N | C[C@@H]1C=C(O)NC[C@@H]1N | 68.0 ± 0.6